Loss of ketene, calculated reaction energy (gas phase, electronic energies; products apart; closed-shell steps only; ±3 kJ/mol)

(reaction energy; kJ/mol)
- C=COC1(N)C=CC=C1 → C=C=O.NC1=CCC=C1: -2
- C=C(O)[C@@H](N)[C@@H]1C=CCC1 → C=C=O.NCC1C=CCC1: 84
- CO/C=C/N(C=O)C(C)=O → C=C=O.COC/C=N/C=O: 179
- CC(=O)NC1=CC(=O)OC1=O → C=C=O.N=C1CC(=O)OC1=O: 196